Isomers, calculated energies in kcal/mol (electronic energies, gas phase; best shapes found; machine-learned potential, ±0.8 kcal/mol)

CC(=O)c1c[nH]c2ccccc12 < O=CCc1c[nH]c2ccccc12 < O=C/C=C1\CNc2ccccc21 < c1ccc2c(C3CO3)c[nH]c2c1 < c1ccc2c(c1)=NCC=2C1CO1
0, 11, 20, 33, 60

C[N+](C)=CO[B-](F)(F)F < CN(C)C(F)OB(F)F < C/N=C/[O+](C)[B-](F)(F)F
0, 27, 28